Calculated reaction path (electronic energies, gas phase; ±1.3 kcal/mol)

C[C@@H]1CON([C@H](C)O)S1 → C[C@H](O)/N=[S+]/[C@H](C)C[O-] (ring opening)

Reactant (Å):
C -1.438 0.967 -2.019
C -0.591 1.651 -0.960
C 0.873 1.205 -0.997
O 0.929 -0.037 -0.340
N 0.445 0.242 0.980
C 0.109 -1.054 1.594
C 1.368 -1.862 1.791
O -0.796 -1.831 0.860
S -1.076 1.182 0.723
H -2.494 1.184 -1.876
H -1.148 1.315 -3.012
H -1.296 -0.111 -1.965
H -0.656 2.736 -1.034
H 1.515 1.931 -0.494
H 1.212 1.032 -2.017
H -0.316 -0.763 2.561
H 1.789 -2.125 0.823
H 2.096 -1.285 2.356
H 1.128 -2.773 2.333
H -1.553 -1.269 0.659

Transition state (Å), 38 kcal/mol above it:
C -1.322 1.264 -2.468
C -0.390 1.294 -1.268
C 1.033 0.852 -1.615
O 1.188 -0.478 -1.875
N 0.210 -0.068 0.892
C -0.031 -0.856 2.092
C 1.198 -1.686 2.373
O -1.132 -1.745 2.022
S -1.102 0.207 -0.007
H -2.347 1.497 -2.183
H -1.002 1.999 -3.206
H -1.308 0.276 -2.929
H -0.340 2.299 -0.843
H 1.744 1.140 -0.832
H 1.353 1.390 -2.523
H -0.194 -0.136 2.905
H 1.338 -2.405 1.568
H 2.073 -1.043 2.428
H 1.077 -2.220 3.313
H -1.946 -1.248 2.123

Product (Å), at 33 kcal/mol:
C -1.223 0.934 -2.600
C -0.373 1.050 -1.345
C 1.101 0.704 -1.605
O 1.253 -0.478 -2.245
N -0.024 0.361 1.102
C -0.066 -0.508 2.271
C 1.072 -1.505 2.205
O -1.258 -1.258 2.406
S -0.983 -0.104 -0.108
H -2.264 1.180 -2.399
H -0.849 1.621 -3.360
H -1.168 -0.076 -3.002
H -0.434 2.046 -0.906
H 1.572 0.597 -0.604
H 1.639 1.516 -2.118
H 0.060 0.152 3.133
H 0.925 -2.156 1.344
H 2.021 -0.985 2.103
H 1.083 -2.107 3.112
H -1.980 -0.650 2.584

Bond lengths, start to saddle to product (Å; atoms in order): O4–N5 1.43, 2.96, 3.68


O=C1COC1CCl → C=COCC(=O)Cl

Reactant (Å):
O -2.102 0.787 0.462
C -1.199 0.081 0.137
C -0.944 -0.973 -0.930
O 0.373 -1.187 -0.372
C 0.219 -0.188 0.653
C 1.215 0.936 0.571
Cl 1.119 1.783 -0.993
H -0.905 -0.593 -1.950
H -1.575 -1.859 -0.865
H 0.248 -0.627 1.655
H 2.228 0.552 0.667
H 1.018 1.662 1.354

Transition state (Å), 50 kcal/mol above it:
O -2.062 0.832 0.334
C -1.090 0.335 -0.079
C -0.725 -0.906 -0.893
O 0.364 -1.352 -0.095
C 0.366 -0.344 0.884
C 1.278 0.679 0.737
Cl 0.248 1.920 -1.073
H -0.436 -0.666 -1.912
H -1.565 -1.606 -0.861
H -0.067 -0.599 1.845
H 2.101 0.600 0.046
H 1.286 1.485 1.455

Product (Å), at -5 kcal/mol:
O -2.702 0.928 -0.816
C -1.537 0.738 -0.928
C -0.885 -0.631 -0.785
O 0.468 -0.611 -0.440
C 0.709 -0.271 0.865
C 1.890 0.185 1.259
Cl -0.415 2.033 -1.350
H -0.963 -1.117 -1.756
H -1.488 -1.187 -0.063
H -0.122 -0.429 1.545
H 2.692 0.343 0.557
H 2.051 0.395 2.304

Bond lengths, start to saddle to product (Å; atoms in order): C2–C5 1.53, 1.87, 3.05; C6–Cl7 1.78, 2.43, 3.94; C2–Cl7 3.09, 2.30, 1.76